Computed activation energies (gas phase, electronic energies; closed-shell steps only; machine-learned potential, ±0.7 kcal/mol)

**CO[C@@H](C=N)[C@@]1(C)C[C@@H]1O**
* COC(C=N)/C(C)=C(\C)O, barrier 67.0 kcal/mol
* CC1=CC1O.CO/C=C\N, barrier 73.7 kcal/mol
* COC(C=N)C1(C)C=C1.O, barrier 82.7 kcal/mol
* CO.C[C@]1(C=C=N)C[C@@H]1O, barrier 85.4 kcal/mol